Isomers by computed energy, kcal/mol (gas phase, no zero-point energy; best shapes found; ±0.6 kcal/mol)

N=C(C#CO)C(O)(F)C=O < O=C=C=C1NOCC1(O)F < OC#CC1=NOCC1(O)F < O=C(F)CO/N=C/C#CO < O=C(F)CON=C=C=CO < CO/N=C(/C#CO)C(=O)F
0.0, 13.6, 24.6, 27.4, 29.7, 31.4

---

N#CCC1=[O+]C=CC1CO < N#CC[C@]12OC[C@H]1CC=[O+]2 < N#C/C=C1\OC=CC1C[OH2+]
0.0, 5.2, 17.9

---

CCCC(N)/N=N/C < CC/C(CN)=N/NC < CCC(CN)/N=N/C < C=NNC(CC)CN
0.0, 1.6, 3.3, 4.6

---

N=N/C=C\B(O)O < [N-]=[N+]=CCB(O)O < C=C/N=N\B(O)O < N=N/C=C/B(O)O < OB(O)CC1N=N1 < N#[N+]CC[B-](=O)O
0.0, 0.5, 2.5, 5.9, 7.2, 19.2